Calculated reactions, lowest barriers found (electronic energies, gas phase; products apart; closed-shell steps only; from a machine-learned potential)

Reactant: CCC(CCCN)COC
Product: C=CCC(CC)COC.N
Barrier: 3.22 ± 0.03 eV
Reaction energy: +0.57 ± 0.03 eV

Reactant: CCC(CCCN)COC
Product: C=O.CCC(C)CCCN
Barrier: 3.88 ± 0.09 eV
Reaction energy: +0.37 ± 0.03 eV

---

Reactant: C#CCOC(F)(Cl)CF
Product: C#CCO/C(F)=C/F.Cl
Barrier: 2.10 ± 0.03 eV
Reaction energy: +1.24 ± 0.03 eV

Reactant: C#CCOC(F)(Cl)CF
Product: C#CCO/C(F)=C\F.Cl
Barrier: 2.13 ± 0.03 eV
Reaction energy: +1.26 ± 0.03 eV

Reactant: C#CCOC(F)(Cl)CF
Product: C#CCOC(F)(F)CCl
Barrier: 2.37 ± 0.03 eV
Reaction energy: -0.47 ± 0.03 eV

Reactant: C#CCOC(F)(Cl)CF
Product: C=C=CF.O=C(Cl)CF
Barrier: 2.69 ± 0.03 eV
Reaction energy: +0.30 ± 0.03 eV

Reactant: C#CCOC(F)(Cl)CF
Product: C#CCCl.O=C(F)CF
Barrier: 2.72 ± 0.09 eV
Reaction energy: -0.09 ± 0.03 eV

Reactant: C#CCOC(F)(Cl)CF
Product: C#CCO/C(Cl)=C\F.F
Barrier: 2.80 ± 0.03 eV
Reaction energy: +1.07 ± 0.03 eV

Reactant: C#CCOC(F)(Cl)CF
Product: C#CCO/C(Cl)=C/F.F
Barrier: 2.94 ± 0.03 eV
Reaction energy: +1.04 ± 0.03 eV

Reactant: C#CCOC(F)(Cl)CF
Product: C#CCF.O=C(Cl)CF
Barrier: 2.99 ± 0.03 eV
Reaction energy: +0.28 ± 0.03 eV

Reactant: C#CCOC(F)(Cl)CF
Product: F/C=C1/COC(F)(Cl)C1
Barrier: 3.51 ± 0.03 eV
Reaction energy: -1.49 ± 0.03 eV

---

Reactant: CC=C=NCC(=O)CO
Product: C=CC#N.CC(=O)CO
Barrier: 1.99 ± 0.09 eV
Reaction energy: -0.39 ± 0.03 eV

Reactant: CC=C=NCC(=O)CO
Product: C/C=C1\N=CC(CO)O1
Barrier: 2.03 ± 0.03 eV
Reaction energy: -0.66 ± 0.03 eV

Reactant: CC=C=NCC(=O)CO
Product: CCC#[N+]/C=C(\[O-])CO
Barrier: 2.80 ± 0.03 eV
Reaction energy: +0.38 ± 0.03 eV

Reactant: CC=C=NCC(=O)CO
Product: CC=C=NC/C(O)=C\O
Barrier: 3.15 ± 0.03 eV
Reaction energy: +0.49 ± 0.03 eV

Reactant: CC=C=NCC(=O)CO
Product: C=O.CC=C=NCC=O
Barrier: 4.50 ± 0.03 eV
Reaction energy: +1.16 ± 0.03 eV

---

Reactant: CCC#CNP1CC1
Product: C1=PC1.CCC=C=N
Barrier: 2.11 ± 0.02 eV
Reaction energy: +1.34 ± 0.02 eV

Reactant: CCC#CNP1CC1
Product: CCC#C/N=P/CC
Barrier: 2.48 ± 0.09 eV
Reaction energy: -0.07 ± 0.02 eV

Reactant: CCC#CNP1CC1
Product: CCC(=C=N)P1CC1
Barrier: 2.65 ± 0.02 eV
Reaction energy: -0.50 ± 0.02 eV

Reactant: CCC#CNP1CC1
Product: C=PCC(=C=N)CC
Barrier: 2.75 ± 0.03 eV
Reaction energy: -0.16 ± 0.02 eV

Reactant: CCC#CNP1CC1
Product: C1=PC1.CCC#CN
Barrier: 2.91 ± 0.02 eV
Reaction energy: +1.83 ± 0.02 eV

Reactant: CCC#CNP1CC1
Product: CCC=C=NP1CC1
Barrier: 3.13 ± 0.02 eV
Reaction energy: -0.59 ± 0.02 eV

---

Reactant: C#CN[C@@H](N)[C@@H](N)F
Product: C=C=N.N=CC(N)F
Barrier: 1.89 ± 0.02 eV
Reaction energy: +0.35 ± 0.02 eV

Reactant: C#CN[C@@H](N)[C@@H](N)F
Product: C#C[N-][C@@H]([NH3+])[C@@H](N)F
Barrier: 2.18 ± 0.02 eV
Reaction energy: +1.74 ± 0.02 eV

Reactant: C#CN[C@@H](N)[C@@H](N)F
Product: C=C=NC(N)C=N.F
Barrier: 2.48 ± 0.02 eV
Reaction energy: +0.31 ± 0.03 eV

---

Reactant: C/C=C/N(C)C(F)OC
Product: C/C=C/N(C)CF.C=O
Barrier: 3.48 ± 0.03 eV
Reaction energy: +0.78 ± 0.03 eV